Calculated reaction energies (electronic energies, gas phase; reactants and products apart; closed-shell steps only; machine-learned potential)

C#C/C(=C/CC)C(=O)O
* C#CC(/C=C\C)=C(O)O, ΔE 69 ± 2 kJ/mol
* C#CC(=C=O)/C=C\C.O, ΔE 149 ± 2 kJ/mol
* C#CC1(CCC)OC1=O, ΔE 116 ± 2 kJ/mol
* CCC1C2=COC(O)=C21, ΔE 222 ± 2 kJ/mol
* C#C[C@@]1(/C=C/C)O[C@H]1O, ΔE 161 ± 2 kJ/mol

C=C=C(O)C(O)CC
* C=C[C@@]1(O)O[C@@H]1CC, ΔE -30 ± 1 kJ/mol
* CC#CO.CCC=O, ΔE 91 ± 1 kJ/mol
* C=C=C(O)/C=C\C.O, ΔE 52 ± 1 kJ/mol
* CCC1OC(C)=C1O, ΔE -6 ± 1 kJ/mol
* C=C=C(O)C=O.CC, ΔE 36 ± 1 kJ/mol

O=C(F)C(O)Cl.SC1=CNO1
* O[C@@H](Cl)[C@](O)(F)[C@]1(S)C=NO1, ΔE -92 ± 3 kJ/mol
* O[C@@H](Cl)[C@](O)(F)N1C=C(S)O1, ΔE -39 ± 3 kJ/mol
* F.O=C(SC1=CNO1)C(O)Cl, ΔE -16 ± 3 kJ/mol

F[C@@]12CO[C@]1(Cl)C2
* C=C(F)CC(=O)Cl, ΔE -207 ± 2 kJ/mol
* C=C1COC1(F)Cl, ΔE -99 ± 2 kJ/mol
* O=C(Cl)C1(F)CC1, ΔE -168 ± 2 kJ/mol

ONCC1=CSCS1
* [O-]NCC1=[S+]CSC1, ΔE 122 ± 9 kJ/mol
* ONCC1[C]SCS1, ΔE 161 ± 2 kJ/mol
* [O-]NCC1C=[S+]CS1, ΔE 154 ± 9 kJ/mol
* N=CC1=CSCS1.O, ΔE -112 ± 2 kJ/mol

C=C1NC(=O)SN=C(Br)C1=O
* C=C1N=C(O)SN=C(Br)C1=O, ΔE 41 ± 3 kJ/mol
* C=C(N=C=O)C(=O)C(Br)N=S, ΔE 97 ± 9 kJ/mol
* C=C(N=C=O)C(=O)/C(Br)=N\S, ΔE 13 ± 3 kJ/mol
* C=C(N=C=O)/C([O-])=C(/Br)[NH+]=S, ΔE 34 ± 3 kJ/mol
* Cc1nc(=O)snc(Br)c1=O, ΔE 11 ± 3 kJ/mol
* O=C1/N=C\CC(=O)/C(Br)=N\S1, ΔE 26 ± 3 kJ/mol

C#CC(C)(CO)OC
* C=C=C(C)CO.C=O, ΔE 41 ± 1 kJ/mol
* C=C=C(C)OC.C=O, ΔE 72 ± 1 kJ/mol
* C=C1OCC1(C)OC, ΔE -36 ± 1 kJ/mol
* COC1(C)C=COC1, ΔE -107 ± 1 kJ/mol
* C#CC(C)OC.C=O, ΔE 92 ± 1 kJ/mol

C=C1NNCC1=S
* C=C1NN[C@@H]2S[C@H]12, ΔE 7 ± 2 kJ/mol
* CC1=NNCC1=S, ΔE -80 ± 2 kJ/mol
* C=C1[NH+]=NCC1[S-], ΔE 126 ± 9 kJ/mol
* C=N.N=C1CC1=S, ΔE 191 ± 2 kJ/mol
* C=C1N2NCC12S, ΔE 205 ± 2 kJ/mol
* CC12NN1CC2=S, ΔE 101 ± 2 kJ/mol

CCCOC(C)(S)CO
* CC(=S)CO.CCCO, ΔE 64 ± 3 kJ/mol
* CCCO/C(C)=C/O.S, ΔE 94 ± 3 kJ/mol
* C=C(CO)OCCC.S, ΔE 89 ± 3 kJ/mol
* C=C(S)CO.CCCO, ΔE 89 ± 3 kJ/mol
* C/C(S)=C\O.CCCO, ΔE 74 ± 3 kJ/mol
* CCCOC(C)=S.CO, ΔE 49 ± 3 kJ/mol

O=C(O)CBr.O=C=NC(=O)O
* O=C=NC(O)(O)CBr.O=C=O, ΔE -35 ± 3 kJ/mol
* O=C=NC(=O)OC(O)(O)CBr, ΔE 3 ± 3 kJ/mol
* O=C(O)/N=C(/O)OC(=O)CBr, ΔE 12 ± 3 kJ/mol
* N#COC(O)(CBr)OC(=O)O, ΔE 91 ± 3 kJ/mol
* O.O=C=NC(=O)OC(=O)CBr, ΔE 53 ± 3 kJ/mol

BC/C(=C\C)OCN
* C=[NH+][BH2-]CC(=O)CC, ΔE -133 ± 2 kJ/mol
* BCC(=O)CC.C=N, ΔE 29 ± 2 kJ/mol

N=C1CC(F)NC1(F)F
* F.N=C1C=CNC1(F)F, ΔE 61 ± 3 kJ/mol
* F.N=C1CC=NC1(F)F, ΔE 69 ± 3 kJ/mol
* F.N=C1CC(F)N=C1F, ΔE 74 ± 3 kJ/mol
* C=CNC(F)(F)C(=N)F, ΔE 81 ± 3 kJ/mol
* NC1=CC(F)NC1(F)F, ΔE -1 ± 3 kJ/mol
* N=C(F)C(=N)CC(F)F, ΔE 46 ± 3 kJ/mol
* N#CCC(F)NC(F)F, ΔE 5 ± 3 kJ/mol
* N=CCC(F)N=C(F)F, ΔE 94 ± 3 kJ/mol